Loss of carbon monoxide: 6 computed examples (electronic energies, gas phase; products apart; closed-shell steps only; machine-learned potential)

(reaction energy, barrier; kcal/mol)
- O=C=C1OC([SiH2]S)CC1=O → O=C1C[C@H]2O[C@@H]1S[SiH2]2.[C-]#[O+]: -17.2 ± 0.7, 38.4 ± 0.7
- COB1SCC(F)C1=O → COBS/C=C/F.[C-]#[O+]: +25.2 ± 0.6, 68.5 ± 0.6
- C[BH-](C(C)=C=O)[NH+]1CCC(C)N1 → C[BH-]1C(C)N2C(C)CC[NH+]12.[C-]#[O+]: +7.3 ± 0.9, 69.0 ± 0.8
- C[SiH](Cl)C(=O)CN → C[SiH](Cl)CN.[C-]#[O+]: -0.7 ± 0.5, 75.3 ± 0.5
- O=C[C@@]12C[C@@H](C1)OCC2=O → O=C1CO[C@@H]2C[C@H]1C2.[C-]#[O+]: +0.5 ± 0.4, 83.0 ± 0.4
- CC1(N)CCCC1=O → CCCC(C)=N.[C-]#[O+]: +15.8 ± 0.6, 86.2 ± 0.6